Calculated barriers (gas phase, electronic energies; relative to separate molecules)

reaction, barrier (kcal/mol)
FC(=S)N1C=C1 -> Fc1nccs1 | 18.4 ± 0.4
FC(=S)N1C=C1 -> F[C@@]12S[C@H]3[C@H]1N32 | 38.2 ± 0.4
CC(=O)C(N)F.OC12CCN1S2 -> C[C@@](O)(O[C@@]12CCN1S2)[C@H](N)F | 37.4 ± 0.8
CC(CSNCF)/N=C/[SiH3] -> C=NSCC(C)/N=C/[SiH3].F | 51.7 ± 0.7
CN1CC1=O.CP(Cl)NS -> CNCC(=O)SNP(C)Cl | 26.5 ± 0.7
CN1CC1=O.CP(Cl)NS -> CN1CC1(O)N(S)P(C)Cl | 32.2 ± 0.8
COCC[C@@H](O)[C@H](O)F -> COCCC(O)C=O.F | 50.9 ± 0.6
COCC[C@@H](O)[C@H](O)F -> COCCCC(=O)F.O | 69.8 ± 0.6
COCC[C@@H](O)[C@H](O)F -> COCC/C=C(/O)F.O | 87.8 ± 0.6
COCC[C@@H](O)[C@H](O)F -> COCC/C(O)=C\F.O | 88.3 ± 0.6
N#CC1=C[SiH2]1.O[C@@H]1[C@@H]2CS[C@H]12 -> N#C[C@H]1[SiH2][C@@H]1O[C@@H]1[C@@H]2CS[C@@H]21 | 48.1 ± 0.8
N#CC1=C[SiH2]1.O[C@@H]1[C@@H]2CS[C@H]12 -> N=C(O[C@@H]1[C@@H]2CS[C@@H]21)C1=C[SiH2]1 | 54.4 ± 0.8
C#CC(O)(C(=C)N)C(O)O -> C=C=C(O)C(=C)N.O=CO | 45.1 ± 0.7
C#CC(O)(C(=C)N)C(O)O -> C#CC(O)(C=O)C(=C)N.O | 46.4 ± 0.7
C#CC(O)(C(=C)N)C(O)O -> C#CN.C=C=C(O)C(O)O | 76.7 ± 0.7
C=C1OCNC1CBr -> C=NC(CBr)C(=C)O | 46.3 ± 0.6
C=C1OCNC1CBr -> C=NC(CBr)C(C)=O | 48.3 ± 0.6
C=C1OCNC1CBr -> C=C1CC(Br)NCO1 | 59.7 ± 0.6
C=C1OCNC1CBr -> Br.C=C1NCOC1=C | 61.5 ± 0.6
C=C1OCNC1CBr -> C=C1OC[NH2+]C1[CH-]Br | 69.1 ± 0.6
C[C@@H]1C[C@]1(C)C(=S)Br -> C=CC/C(C)=C(/S)Br | 43.2 ± 0.6
C[C@@H]1C[C@]1(C)C(=S)Br -> CC(=C=S)CC(C)Br | 47.1 ± 2.1
C[C@@]1(C(F)=C=O)CO[C@@H]1Br -> C[C@]1(C=O)C[C@@]1(F)C(=O)Br | 40.7 ± 0.8
C[C@@]1(C(F)=C=O)CO[C@@H]1Br -> CC1=C(F)C(=O)COC1Br | 49.3 ± 0.8
C[C@@]1(C(F)=C=O)CO[C@@H]1Br -> C[C@]12COC(=O)[C@@]1(F)[C@@H]2Br | 52.0 ± 0.7
C[C@@]1(C(F)=C=O)CO[C@@H]1Br -> CC1=C(F)C(=O)C(Br)OC1 | 56.0 ± 0.8
C[C@@]1(C(F)=C=O)CO[C@@H]1Br -> C=C(C)C(F)=C=O.O=CBr | 63.0 ± 0.7
C[C@@]1(C(F)=C=O)CO[C@@H]1Br -> C/C(=C/Br)C(F)=C=O.C=O | 68.2 ± 2.1
C=C=C/N=C/O.CC1(PO)C=N1 -> C=C1C=N[C@@H](O)N2[C@H]1[C@@]2(C)PO | 21.3 ± 0.8
CN[C@@H](O)[C@@H](C)CN -> CC(C=O)CN.CN | 40.2 ± 0.6
CN[C@@H](O)[C@@H](C)CN -> C/N=C/C(C)CN.O | 55.8 ± 0.6
CN[C@@H](O)[C@@H](C)CN -> CN/C=C(\C)CN.O | 58.4 ± 0.6
CN[C@@H](O)[C@@H](C)CN -> C=C(C)C(O)NC.N | 76.7 ± 0.6